Computed reactions, easiest found (gas phase, no zero-point energy; closed-shell steps only; from a machine-learned potential, ±1.9 kJ/mol)

reactant: CC/C=C1\SC=CC\C1=N\N
product: C=CC/C(=N/N)C(=S)/C=C/C
barrier: 284 kJ/mol
reaction energy: 65 kJ/mol

reactant: CC/C=C1\SC=CC\C1=N\N
product: NNC1=C(C2CC2)SC=CC1
barrier: 327 kJ/mol
reaction energy: 73 kJ/mol


reactant: C1CC2(NS2)S1
product: SNC1=CCS1
barrier: 204 kJ/mol
reaction energy: -4 kJ/mol

reactant: C1CC2(NS2)S1
product: SCCC1=NS1
barrier: 220 kJ/mol
reaction energy: 13 kJ/mol

reactant: C1CC2(NS2)S1
product: CCSC1=NS1
barrier: 391 kJ/mol
reaction energy: 10 kJ/mol